Lowest calculated barriers found (gas phase, no zero-point energy; products apart; closed-shell steps only; from a machine-learned potential)

reaction, barrier, reaction energy (kcal/mol)
C[SiH2]/C(CO)=C(/C)Br>>C=C=C(C)Br.C[SiH2]O,46.0 ± 0.6,1.4 ± 0.6
C[SiH2]/C(CO)=C(/C)Br>>C=C(Br)C(=C)[SiH2]C.O,58.9 ± 0.6,12.4 ± 0.6
C[SiH2]/C(CO)=C(/C)Br>>C[SiH2][C@@H](C=O)[C@@H](C)Br,71.8 ± 0.6,-11.7 ± 0.6
C[SiH2]/C(CO)=C(/C)Br>>C[SiH2][C@@]1([C@H](C)Br)CO1,72.0 ± 0.6,11.2 ± 0.6
C=NN(SC)C(C)SC>>C/N=N/C(C)SC.C=S,44.5 ± 0.7,16.9 ± 0.6
C=NN(SC)C(C)SC>>C=NN(CC)SC.C=S,69.9 ± 2.1,27.7 ± 0.6